Computed reactions, easiest found (gas phase, electronic energies; reactants and products apart; closed-shell steps only)

reactant: BC(C)OC=C.S=C1CN=CS1
product: B[C@H]1CC[C@@H]([C@@H]2NCC(=S)S2)O1
reaction energy: -137 ± 4 kJ/mol
barrier: 297 ± 4 kJ/mol


reactant: CN1CC1(O)F.NC(F)=C=C=O
product: CN1[C@H](C(=O)/C=C(/N)F)[C@@]1(O)F
reaction energy: -144 ± 4 kJ/mol
barrier: 271 ± 4 kJ/mol


reactant: C#CN(C(=C)OC)C(C)C
product: COC1=[N+](C(C)C)[C-]=CC1
reaction energy: 22 ± 3 kJ/mol
barrier: 167 ± 3 kJ/mol

reactant: C#CN(C(=C)OC)C(C)C
product: C#C/N=C(\C)OC.C=CC
reaction energy: 21 ± 3 kJ/mol
barrier: 207 ± 3 kJ/mol

reactant: C#CN(C(=C)OC)C(C)C
product: C=C=NC(=C)OC.C=CC
reaction energy: 33 ± 3 kJ/mol
barrier: 220 ± 3 kJ/mol


reactant: C=N/C(CS)=C(\CN)OCO
product: C=NC(CS)C(=O)CN.C=O
reaction energy: 33 ± 3 kJ/mol
barrier: 157 ± 3 kJ/mol

reactant: C=N/C(CS)=C(\CN)OCO
product: OCOC1CNCN=C1CS
reaction energy: -59 ± 3 kJ/mol
barrier: 201 ± 4 kJ/mol

reactant: C=N/C(CS)=C(\CN)OCO
product: C=N/C(CS)=C(/O)CN.C=O
reaction energy: 48 ± 3 kJ/mol
barrier: 215 ± 3 kJ/mol

reactant: C=N/C(CS)=C(\CN)OCO
product: NC/C(OCO)=C1/CSCN1
reaction energy: -56 ± 3 kJ/mol
barrier: 223 ± 3 kJ/mol

reactant: C=N/C(CS)=C(\CN)OCO
product: C=N[C@]1([C@H](CN)OCO)CS1
reaction energy: 15 ± 3 kJ/mol
barrier: 256 ± 9 kJ/mol

reactant: C=N/C(CS)=C(\CN)OCO
product: C/N=C(CS)\C(=C\N)OCO
reaction energy: -11 ± 3 kJ/mol
barrier: 273 ± 3 kJ/mol


reactant: NC1(S)C=C=C([SiH3])CC1
product: [NH3+]C1([S-])C=C=C([SiH3])CC1
reaction energy: 79 ± 3 kJ/mol
barrier: 129 ± 3 kJ/mol

reactant: NC1(S)C=C=C([SiH3])CC1
product: C#CC([SiH3])CCC(N)=S
reaction energy: -107 ± 3 kJ/mol
barrier: 143 ± 9 kJ/mol

reactant: NC1(S)C=C=C([SiH3])CC1
product: C=C=C([SiH3])CCC(N)=S
reaction energy: -118 ± 3 kJ/mol
barrier: 206 ± 9 kJ/mol

reactant: NC1(S)C=C=C([SiH3])CC1
product: N[C@]12CCC([SiH3])=C[C@H]1S2
reaction energy: -193 ± 3 kJ/mol
barrier: 231 ± 3 kJ/mol


reactant: CC1=C=CC=C(C)CO1
product: CC1=C2C=CC2(C)CO1
reaction energy: 3 ± 2 kJ/mol
barrier: 123 ± 2 kJ/mol

reactant: CC1=C=CC=C(C)CO1
product: CC#CC/C=C(/C)C=O
reaction energy: -50 ± 2 kJ/mol
barrier: 216 ± 2 kJ/mol

reactant: CC1=C=CC=C(C)CO1
product: CC1C=CC2=C(C2)OC1
reaction energy: 57 ± 2 kJ/mol
barrier: 250 ± 2 kJ/mol

reactant: CC1=C=CC=C(C)CO1
product: CC1=COC(C)=CC=C1
reaction energy: -129 ± 2 kJ/mol
barrier: 296 ± 2 kJ/mol


reactant: C/C=N\C(CN)C(=O)N(C)C
product: C/C=[NH+]\C=C(\[O-])N(C)C.C=N
reaction energy: 190 ± 3 kJ/mol
barrier: 236 ± 3 kJ/mol


reactant: C#C/C(N=C)=N\C(=C=O)C#N
product: C=NC1=C=CC(=O)C(C#N)=N1
reaction energy: 13 ± 4 kJ/mol
barrier: 46 ± 3 kJ/mol

reactant: C#C/C(N=C)=N\C(=C=O)C#N
product: C#N.C=C=C=NC(=C=O)C#N
reaction energy: 52 ± 3 kJ/mol
barrier: 199 ± 3 kJ/mol

reactant: C#C/C(N=C)=N\C(=C=O)C#N
product: C=NC(=C=CC#N)N=C=C=O
reaction energy: 100 ± 3 kJ/mol
barrier: 206 ± 3 kJ/mol

reactant: C#C/C(N=C)=N\C(=C=O)C#N
product: C#CC1=NCOC2=C(C#N)N12
reaction energy: 208 ± 3 kJ/mol
barrier: 242 ± 3 kJ/mol

reactant: C#C/C(N=C)=N\C(=C=O)C#N
product: C=NC1=NC2=C=NC=C1C2=O
reaction energy: 315 ± 3 kJ/mol
barrier: 333 ± 3 kJ/mol